Calculated reactions (gas phase, no zero-point energy; relative to separate molecules; products apart, ions in contact; closed-shell steps only)

reactant: OC(/C=[CH:1]/c1ccc(F)cc1)=[O:2]
product: OC1=C[CH:1](c2ccc(F)cc2)[O:2]1
bonds: formed C1–O2
barrier: 60 ± 1 kcal/mol
reaction energy: 45 ± 1 kcal/mol

---

reactant: CC[C@@H](CO)C[C@@H:1]([NH2:2])[O:3]N
product: CCC(CO)C[CH:1]=[NH:2].N[OH:3]
bonds: broken C1–O3, N2–H4; formed O3–H4
barrier: 63 ± 1 kcal/mol
reaction energy: 21 ± 1 kcal/mol

reactant: CC[C@@H](CO)C[C@@H:1](N)[O:2]N
product: CCC(CO)C[CH:1]=[NH2+].N[O-:2]
bonds: broken C1–O2
barrier: 66 ± 2 kcal/mol
reaction energy: 58 ± 2 kcal/mol

---

reactant: C=[C:1]=C(CS)[NH:2][O:3][CH2:4]O
product: C=[CH:1]C(CS)=[NH:2].O[CH:4]=[O:3]
bonds: broken N2–O3, C4–H5; formed C1–H5
barrier: 29 ± 1 kcal/mol
reaction energy: -60 ± 1 kcal/mol

reactant: C=[C:1]=[C:2](C[SH:3])NOCO
product: C=[CH:1][C:2]1(NOCO)C[S:3]1
bonds: broken S3–H4; formed C1–H4, C2–S3
barrier: 32 ± 1 kcal/mol
reaction energy: -13 ± 1 kcal/mol

reactant: OCON[C:2](=C=[CH2:1])[CH2:3][SH:4]
product: OCON[C:2]#C[CH3:1].[CH2:3]=[S:4]
bonds: broken C2–C3, S4–H5; formed C1–H5
barrier: 47 ± 1 kcal/mol
reaction energy: 34 ± 1 kcal/mol

reactant: C=[C:1]=C(CS)[NH:2]OCO
product: C=[CH:1]/C(CS)=[N:2]/OCO
bonds: broken N2–H3; formed C1–H3
barrier: 50 ± 1 kcal/mol
reaction energy: -27 ± 1 kcal/mol

reactant: C=C=C(CS)N[O:1][CH2:2][OH:3]
product: C=C=C(CS)N[OH:1].[CH2:2]=[O:3]
bonds: broken O1–C2, O3–H4; formed O1–H4
barrier: 52 ± 1 kcal/mol
reaction energy: 19 ± 1 kcal/mol

---

reactant: CC(/N=C\PC[NH2:1])=[C:2](\F)[Br:3]
product: CC1=[C:2](F)[NH:1]CPC=N1.[BrH:3]
bonds: broken N1–H4, C2–Br3; formed N1–C2, Br3–H4
barrier: 35 ± 1 kcal/mol
reaction energy: -3 ± 1 kcal/mol

reactant: CC(/N=[CH:1]\[PH:2][CH2:3]N)=C(\F)Br
product: C/C(N=[CH2:1])=C(\F)Br.N[CH:3]=[PH:2]
bonds: broken C1–P2, C3–H4; formed C1–H4
barrier: 62 ± 1 kcal/mol
reaction energy: 19 ± 1 kcal/mol

---

reactant: C[C@H](C=O)[C@H:1]([OH:2])[SH:3]
product: CC(C=O)[CH:1]=[S:3].[OH2:2]
bonds: broken C1–O2, S3–H4; formed O2–H4
barrier: 36 ± 1 kcal/mol
reaction energy: 14 ± 1 kcal/mol

reactant: C[C@H:1](C=[O:2])[C@H:3](O)[SH:4]
product: C/[CH:1]=C/[OH:2].O[CH:3]=[S:4]
bonds: broken C1–C3, S4–H5; formed O2–H5
barrier: 36 ± 1 kcal/mol
reaction energy: 19 ± 1 kcal/mol

reactant: C[C@@H]([C@H](O)[SH:3])[CH:1]=[O:2]
product: CC1[C@H](O)[S:3][C@H:1]1[OH:2]
bonds: broken S3–H4; formed C1–S3, O2–H4
barrier: 45 ± 1 kcal/mol
reaction energy: 5 ± 1 kcal/mol

reactant: C[C@H](C=O)[C@H:1]([OH:2])[SH:3]
product: CC(C=O)[CH:1]=[O:2].[SH2:3]
bonds: broken C1–S3, O2–H4; formed S3–H4
barrier: 50 ± 1 kcal/mol
reaction energy: 13 ± 1 kcal/mol

reactant: C[C@@H]([C@@H](S)[OH:3])[CH:1]=[O:2]
product: C[C@H]1[C@@H](S)[O:3][C@H:1]1[OH:2]
bonds: broken O3–H4; formed C1–O3, O2–H4
barrier: 53 ± 1 kcal/mol
reaction energy: 10 ± 1 kcal/mol

reactant: C[C@H:1](C=O)[C@H:2](O)[SH:3]
product: C/[C:1](C=O)=[CH:2]\O.[SH2:3]
bonds: broken C1–H4, C2–S3; formed S3–H4
barrier: 58 ± 1 kcal/mol
reaction energy: 11 ± 1 kcal/mol

---

reactant: C=C=C1[CH2:1]C=C[CH:2]1[F:3]
product: C=C=C1[CH:1]=CC=[CH:2]1.[FH:3]
bonds: broken C1–H4, C2–F3; formed F3–H4
barrier: 56 ± 1 kcal/mol
reaction energy: 4 ± 1 kcal/mol

reactant: C(=C1CC=C[CH:2]1[F:3])=[CH2:1]
product: C(C1=[CH:2]C=CC1)#[CH:1].[FH:3]
bonds: broken C1–H4, C2–F3; formed F3–H4
barrier: 59 ± 1 kcal/mol
reaction energy: 6 ± 1 kcal/mol

reactant: C=[C:1]=C1C(F)C=C[CH2:2]1
product: C=[CH:1]C1=[CH:2]C=CC1F
bonds: broken C2–H3; formed C1–H3
barrier: 77 ± 1 kcal/mol
reaction energy: -14 ± 1 kcal/mol

reactant: C=[C:1]=C1CC=C[CH:2]1F
product: C=[CH:1]C1=[C:2](F)C=CC1
bonds: broken C2–H3; formed C1–H3
barrier: 80 ± 1 kcal/mol
reaction energy: -19 ± 1 kcal/mol

reactant: FC1[C:2](=C=[CH2:1])C[CH:3]=[CH:4]1
product: F[C@H]1[C@@:2]2(C#[CH:1])C[CH2:3][C@@H:4]12
bonds: broken C1–H5; formed C2–C4, C3–H5
barrier: 83 ± 1 kcal/mol
reaction energy: 30 ± 1 kcal/mol

---

reactant: NC1=[N:1]C[CH:2]1F.OC(PS)[C:4]#[CH:3]
product: NC1=[C:2](F)C[N:1]1[C:4](C(O)PS)=[CH2:3]
bonds: broken C2–H5; formed N1–C4, H5–C3
barrier: 36 ± 1 kcal/mol
reaction energy: -22 ± 1 kcal/mol

reactant: N[C:1]1=N[CH2:2]C1F.OC(PS)[C:4]#[CH:3]
product: N[C@:1]1([C:4]([C@@H](O)PS)=[CH2:3])N=[CH:2][C@@H]1F
bonds: broken C2–H5; formed C1–C4, H5–C3
barrier: 44 ± 1 kcal/mol
reaction energy: -32 ± 1 kcal/mol

---

reactant: CC1=[C:1]2N[CH:2]([NH:3]1)[O:4]2
product: CC([C:1]N[CH:2]=[O:4])=[NH:3]
bonds: broken C1–O4, C2–N3
barrier: 3 ± 1 kcal/mol
reaction energy: -58 ± 1 kcal/mol

reactant: CC1=C2O[CH:2](N1)[NH:1]2
product: Cc1[nH+][cH:2]oc1[NH-:1]
bonds: broken N1–C2
barrier: 19 ± 1 kcal/mol
reaction energy: -76 ± 1 kcal/mol